Easiest reactions found, calculated (electronic energies, gas phase; products apart; ±0.6 kcal/mol)

From NS(=O)(=O)COc1ccccc1
→ N=S(=O)(O)COc1ccccc1: barrier 48.9 kcal/mol, ΔE = 23.8 kcal/mol  ([1,3] hydrogen shift)
→ NCOc1ccccc1.O=S=O: barrier 62.3 kcal/mol, ΔE = -0.6 kcal/mol  (loss of sulfur dioxide)
→ N=S1(=O)COC2(C=CC=CC2)O1: barrier 63.5 kcal/mol, ΔE = 46.5 kcal/mol
→ O=S1(=O)COC2(C=CC=CC2)N1: barrier 63.9 kcal/mol, ΔE = 22.2 kcal/mol
→ N.O=S(=O)=COc1ccccc1: barrier 66.6 kcal/mol, ΔE = 48.1 kcal/mol  (loss of ammonia)

From C#CCS(N)(=O)=O
→ C#CCS(=N)(=O)O: barrier 47.9 kcal/mol, ΔE = 25.1 kcal/mol  ([1,3] hydrogen shift)
→ C=C=C.N=S(=O)=O: barrier 54.1 kcal/mol, ΔE = 34.9 kcal/mol
→ C#CC=S(N)(=O)O: barrier 62.2 kcal/mol, ΔE = 41.6 kcal/mol  ([1,3] hydrogen shift)
→ NS(=O)(=O)C1C=C1: barrier 76.9 kcal/mol, ΔE = 17.7 kcal/mol
→ N=S1(=O)CC=CO1: barrier 86.4 kcal/mol, ΔE = 2.9 kcal/mol
→ N[SH]1(=O)C=C=CO1: barrier 117.8 kcal/mol, ΔE = 114.8 kcal/mol
→ [NH2+]=[SH](=O)C=C=C[O-]: barrier 120.9 kcal/mol, ΔE = 61.7 kcal/mol

From NS(=O)(=O)CCCO
→ N=S(=O)(O)CCCO: barrier 48.3 kcal/mol, ΔE = 26.0 kcal/mol  ([1,3] hydrogen shift)
→ NS1(=O)(O)CCCO1: barrier 49.0 kcal/mol, ΔE = 35.6 kcal/mol
→ N.O=S(=O)=CCCO: barrier 65.1 kcal/mol, ΔE = 40.9 kcal/mol  (loss of ammonia)
→ NS(=O)(O)=CCCO: barrier 69.8 kcal/mol, ΔE = 48.0 kcal/mol  ([1,3] hydrogen shift)
→ C=CO.C=S(N)(=O)O: barrier 92.4 kcal/mol, ΔE = 68.2 kcal/mol

From NS(=O)(=O)CCF
→ N=S(=O)(O)CCF: barrier 47.9 kcal/mol, ΔE = 25.2 kcal/mol  ([1,3] hydrogen shift)
→ C=CS(N)(=O)=O.F: barrier 64.6 kcal/mol, ΔE = 15.0 kcal/mol  (loss of hydrogen fluoride)
→ NS(=O)(O)=CCF: barrier 65.3 kcal/mol, ΔE = 43.0 kcal/mol  ([1,3] hydrogen shift)
→ CC1NS1(=O)=O.F: barrier 77.8 kcal/mol, ΔE = 37.3 kcal/mol  (loss of hydrogen fluoride)
→ NCCF.O=S=O: barrier 78.2 kcal/mol, ΔE = 8.2 kcal/mol  (loss of sulfur dioxide)
→ C=C.NS(=O)(=O)F: barrier 85.5 kcal/mol, ΔE = 15.0 kcal/mol  (loss of ethylene)
→ CCF.N=S(=O)=O: barrier 89.3 kcal/mol, ΔE = 35.8 kcal/mol

From COc1ccc(CS(N)(=O)=O)cc1
→ COc1ccc(CS(=N)(=O)O)cc1: barrier 47.1 kcal/mol, ΔE = 25.4 kcal/mol  ([1,3] hydrogen shift)
→ COc1ccc(C=S(N)(=O)O)cc1: barrier 70.9 kcal/mol, ΔE = 47.4 kcal/mol  ([1,3] hydrogen shift)

From CC(=O)OCS(N)(=O)=O
→ CC1(O)OCS(=N)(=O)O1: barrier 44.8 kcal/mol, ΔE = 33.5 kcal/mol
→ CC(=O)OCS(=N)(=O)O: barrier 48.4 kcal/mol, ΔE = 25.2 kcal/mol  ([1,3] hydrogen shift)
→ C=C(O)OCS(N)(=O)=O: barrier 64.9 kcal/mol, ΔE = 28.5 kcal/mol
→ CC(=O)OC=S(N)(=O)O: barrier 68.2 kcal/mol, ΔE = 49.7 kcal/mol  ([1,3] hydrogen shift)
→ CC1(O)OC=S(N)(=O)O1: barrier 68.4 kcal/mol, ΔE = 65.9 kcal/mol

From CC(C)(C)CS(N)(=O)=O
→ CC(C)(C)CS(=N)(=O)O: barrier 46.5 kcal/mol, ΔE = 24.7 kcal/mol  ([1,3] hydrogen shift)
→ CC(C)(C)C=S(N)(=O)O: barrier 68.5 kcal/mol, ΔE = 49.2 kcal/mol  ([1,3] hydrogen shift)
→ C=C(C)C.C=S(N)(=O)O: barrier 84.1 kcal/mol, ΔE = 69.7 kcal/mol

From C=CCCS(N)(=O)=O
→ C=CCCS(=N)(=O)O: barrier 48.0 kcal/mol, ΔE = 24.5 kcal/mol  ([1,3] hydrogen shift)
→ N=S1(=O)CCCCO1: barrier 63.6 kcal/mol, ΔE = 16.2 kcal/mol
→ C=CCC=S(N)(=O)O: barrier 68.3 kcal/mol, ΔE = 49.2 kcal/mol  ([1,3] hydrogen shift)
→ O=S1(=O)CCCCN1: barrier 71.7 kcal/mol, ΔE = -14.8 kcal/mol
→ C=CCOS(=C)(N)=O: barrier 78.6 kcal/mol, ΔE = 56.4 kcal/mol  ([3,3] sigmatropic shift)